Isomers, calculated energies in kcal/mol (electronic energies, gas phase; best shapes found; ±0.5 kcal/mol)

CN(C)/C(S)=C/N  0.0
CN(C)C(S)C=N  0.7
C[NH+](C)/C([S-])=C/N  10.9